[1,3] hydrogen shift: 6 computed examples (gas phase, no zero-point energy; closed-shell steps only; machine-learned potential, ±0.6 kcal/mol)

barrier, reaction energy in kcal/mol
F[SiH2]C1=C=CCCC1 | F/[SiH]=C1\C=CCCC1 | 38.0 | -16.3
CC1C(CO)=C1N(C)C | C[C@H]1C(=[N+](C)C)[C@@H]1C[O-] | 55.8 | 29.7
CC(C)C(=S)CF | CC(C)/C(S)=C\F | 56.1 | 4.0
CCNC(=O)ON(BN)CN | CC/N=C(/O)ON(BN)CN | 57.8 | 24.1
CC/C(C)=C(\N)C(=O)Cl | CCC(C)C(=N)C(=O)Cl | 71.2 | 0.7
C=C(CC)CS | CC/C(C)=C\S | 77.7 | -2.0